Calculated barriers for different R in [R]COS(=O)(=O)[O-] (gas phase, electronic energies; products in contact; closed-shell steps only; lowest routes found)

R = difluoromethyl: O=S(=O)([O-])OCC(F)F → O=CC(F)F.O=S([O-])O

barrier, reaction energy (kcal/mol)
- dimethylamino  78.8 ± 0.8  +11.8 ± 0.7
- ethyl  77.7 ± 0.8  +17.5 ± 0.6
- methoxymethyl  77.2 ± 0.8  +23.2 ± 0.6
- 2-oxopropyl  78.1 ± 0.9  +17.2 ± 0.7
- mercapto  73.2 ± 0.6  +16.3 ± 0.5
- silyl  71.5 ± 0.7  +26.3 ± 0.5
- formyl  58.0 ± 0.7  +24.1 ± 0.6
- 4-methoxyphenyl  67.0 ± 1.1  +25.1 ± 1.0
- fluoromethyl  73.4 ± 0.7  +19.1 ± 0.6
- aminomethyl  77.0 ± 0.8  +18.1 ± 0.6
- H  77.7 ± 0.6  +22.7 ± 0.4
- tert-butyl  77.0 ± 0.8  +17.8 ± 0.7
- methyl  78.0 ± 0.7  +17.0 ± 0.5
- methylthio  72.5 ± 0.7  +12.1 ± 0.6
- trifluoromethyl  71.5 ± 0.9  +31.0 ± 0.7
- methoxycarbonyl  60.5 ± 0.8  +36.2 ± 0.7
- amino  84.9 ± 0.7  -0.9 ± 0.5
- fluoro  73.5 ± 0.7  +8.0 ± 0.5
- hydroxy  80.8 ± 0.7  +1.2 ± 0.5
- difluoromethyl  73.5 ± 0.8  +26.1 ± 0.6
- acetyl  59.6 ± 0.7  +27.5 ± 0.6